Lowest calculated barriers found (electronic energies, gas phase; from a machine-learned potential, ±4 kJ/mol)

# O=C1C=CC([O-])(F)C=C1OC(F)(F)F
→ O=C1C=CC([O-])=C(OC(F)(F)F)C1F: barrier 30 kJ/mol, ΔE 3 kJ/mol
→ O=C1C=C(OC(F)(F)F)C([O-])=CC1F: barrier 31 kJ/mol, ΔE 13 kJ/mol